Computed reactions, easiest found (gas phase, electronic energies; products apart; closed-shell steps only; machine-learned potential)

COC(/C(Br)=C/N)C(C)C

| product | barrier (kcal/mol) | reaction energy (kcal/mol) |
|---|---|---|
| C=O.CC(C)/C=C(\Br)CN | 52 ± 1 | 20 ± 1 |
| C=O.CC(C)/C=C(/Br)CN | 57 ± 1 | 19 ± 1 |
| CO[C@H](C(C)C)[C@@H](Br)C=N | 71 ± 1 | 4 ± 1 |

* * *

C=COC(CCC)NN

| product | barrier (kcal/mol) | reaction energy (kcal/mol) |
|---|---|---|
| CC=O.CCC/C=N\N | 31 ± 1 | 0 ± 1 |
| CC=O.CCC/C=N/N | 33 ± 1 | -1 ± 1 |
| C=CO.CCC/C=[NH+]/[NH-] | 38 ± 1 | 32 ± 1 |
| C=CO.CCC/C=N/N | 41 ± 1 | 9 ± 1 |
| CC=O.CCC/C=[NH+]/[NH-] | 47 ± 1 | 22 ± 1 |
| C#C.CCCC(O)NN | 77 ± 1 | 33 ± 1 |
| C=CO/C=N/N.CCC | 109 ± 1 | 15 ± 1 |

* * *

CCOC1=CC1

| product | barrier (kcal/mol) | reaction energy (kcal/mol) |
|---|---|---|
| C=C[C]OCC | 42 ± 1 | 17 ± 1 |
| C=C.O=C1CC1 | 47 ± 1 | -3 ± 1 |
| C/C=[O+]/[C-]1CC1 | 64 ± 1 | 33 ± 2 |

* * *

CCC(C)(C)/C([SiH3])=C/O

| product | barrier (kcal/mol) | reaction energy (kcal/mol) |
|---|---|---|
| CCC(C)(C)C([SiH3])C=O | 56 ± 1 | -4 ± 1 |
| C=C.CC(C)=C([SiH3])CO | 64 ± 1 | 31 ± 1 |
| CCC(C)(C)C([SiH3])=C=O.[H][H] | 90 ± 1 | 20 ± 1 |
| CCC(C)(C)C#CO.[SiH4] | 97 ± 1 | 52 ± 1 |
| CC([SiH3])C(C)(C)/C=C/O | 109 ± 1 | 5 ± 1 |

* * *

CC(F)C1=NCSC1

| product | barrier (kcal/mol) | reaction energy (kcal/mol) |
|---|---|---|
| C=CC1=NCSC1.F | 61 ± 1 | 12 ± 1 |
| C=N[C@H](C=S)[C@@H](C)F | 67 ± 1 | 26 ± 1 |
| C=N[C@H](C=S)[C@H](C)F | 67 ± 1 | 26 ± 1 |
| CC(F)[C-]1CSC=[NH+]1 | 72 ± 1 | 36 ± 1 |
| C/C(F)=C1/CSCN1 | 75 ± 1 | 12 ± 1 |
| C/C=C1\CSC=N1.F | 85 ± 1 | 8 ± 1 |

* * *

N/C=C1\CCP(O)C1S

| product | barrier (kcal/mol) | reaction energy (kcal/mol) |
|---|---|---|
| N/C=C1\CC[PH]2(O)SC12 | 29 ± 1 | 17 ± 1 |
| NC/C(=C\S)CCP=O | 37 ± 1 | 23 ± 1 |
| N=CC1=CP(O)CC1.S | 50 ± 1 | 16 ± 1 |
| NC[C@]12CCP(O)[C@H]1S2 | 52 ± 1 | -3 ± 1 |
| N/C=C1\CCP=C1S.O | 59 ± 1 | 23 ± 1 |
| N/C=C1\CC=PC1S.O | 64 ± 1 | 33 ± 1 |
| CC/C(=C\N)C(S)P=O | 67 ± 1 | 13 ± 1 |
| C=C(C=N)C(S)P(C)O | 78 ± 1 | 13 ± 1 |